Reactions found by calculation (electronic energies, gas phase; products apart)

reactant: c1csc([N:2]2[CH2:1][CH2:3]2)c1
product: c1csc(/[N:2]=[CH:3]/[CH3:1])c1
bonds: broken C1–N2, C3–H4; formed C1–H4
barrier: 204 ± 9 kJ/mol
reaction energy: -92 ± 2 kJ/mol

reactant: c1csc([N:2]2[CH2:1][CH2:3]2)c1
product: c1csc([NH:2][CH:1]=[CH2:3])c1
bonds: broken C1–H4, N2–C3; formed N2–H4
barrier: 226 ± 3 kJ/mol
reaction energy: -68 ± 2 kJ/mol

reactant: c1c[cH:4]c([N:2]2[CH2:1][CH2:3]2)s1
product: C1=C[CH2:4]/C(=[N:2]\[CH:3]=[CH2:1])S1
bonds: broken C1–N2, C3–H5; formed C4–H5
barrier: 232 ± 2 kJ/mol
reaction energy: -29 ± 2 kJ/mol

reactant: c1c[cH:3]s[c:2]1N1C[CH2:1]1
product: C1=C[CH2:3]S[C@@:2]12N1C[C@H:1]12
bonds: broken C1–H4; formed C1–C2, C3–H4
barrier: 389 ± 3 kJ/mol
reaction energy: 116 ± 2 kJ/mol

reactant: CC(N)C(S[CH3:1])=[C:2]=CF
product: CC(N)[C-]([S+]=[CH2:1])/[CH:2]=C\F
bonds: broken C1–H3; formed C2–H3
barrier: 172 ± 3 kJ/mol
reaction energy: 73 ± 3 kJ/mol

reactant: CC(N)[C:3](=C=[CH:4]F)[S:2][CH3:1]
product: CC(N)[C:3]#C[CH2:4]F.[CH2:1]=[S:2]
bonds: broken C1–H5, S2–C3; formed C4–H5
barrier: 195 ± 3 kJ/mol
reaction energy: 123 ± 3 kJ/mol

reactant: CS[C:1](C(C)[NH2:3])=[C:2]=CF
product: CS[C@@:1]1(/[CH:2]=C/F)[C@H](C)[NH:3]1
bonds: broken N3–H4; formed C1–N3, C2–H4
barrier: 213 ± 3 kJ/mol
reaction energy: -14 ± 3 kJ/mol

reactant: CS[C:1](=C=[CH:2]F)[CH:3](C)[NH2:4]
product: CS[C:1]#C[CH2:2]F.C[CH:3]=[NH:4]
bonds: broken C1–C3, N4–H5; formed C2–H5
barrier: 225 ± 3 kJ/mol
reaction energy: 89 ± 3 kJ/mol

reactant: CS[C:1](=C=[CH:2]F)[CH:3](N)[CH3:4]
product: CS[C:1]#C[CH2:2]F.N[CH:3]=[CH2:4]
bonds: broken C1–C3, C4–H5; formed C2–H5
barrier: 268 ± 3 kJ/mol
reaction energy: 102 ± 3 kJ/mol